Lowest calculated barriers found (electronic energies, gas phase; reactants and products apart; closed-shell steps only)

From C/C=C(/CC)C(C=S)CO
- C=O.CCC(=CC=S)CC: energy change 13.8 ± 0.7 kcal/mol, activation energy 45.5 ± 0.7 kcal/mol
- CC[C@@H]1[C@@H](C=S)CO[C@@H]1C: energy change -10.4 ± 0.7 kcal/mol, activation energy 77.7 ± 0.7 kcal/mol
- C/C=C(/CC)CC=S.C=O: energy change 19.5 ± 0.7 kcal/mol, activation energy 94.0 ± 0.7 kcal/mol


From C=CCC(N)=O.C=CP(O)CC
- CCP(O)C(C)C/C=C\C(N)=O: energy change -24.9 ± 0.8 kcal/mol, activation energy 37.3 ± 0.8 kcal/mol


From NCN1CNN[SiH2]C1F
- C=NN[SiH2]C(F)NCN: energy change 3.5 ± 0.6 kcal/mol, activation energy 62.4 ± 0.6 kcal/mol
- C=N.FC1NCNN[SiH2]1: energy change 25.5 ± 0.6 kcal/mol, activation energy 64.6 ± 0.6 kcal/mol
- NC[NH+]1CNN[SiH-]C1F: energy change 45.8 ± 0.6 kcal/mol, activation energy 65.8 ± 0.6 kcal/mol
- N=CN(CN)C(F)[SiH2]N: energy change -29.1 ± 0.6 kcal/mol, activation energy 78.4 ± 2.1 kcal/mol


From C=CCC(N)(N)OC
- C=CCC(=N)N.CO: energy change 7.8 ± 0.6 kcal/mol, activation energy 40.6 ± 0.6 kcal/mol
- C=CC=C(N)N.CO: energy change 11.7 ± 0.6 kcal/mol, activation energy 49.2 ± 0.6 kcal/mol
- C=CCC(=N)OC.N: energy change 4.2 ± 0.6 kcal/mol, activation energy 55.3 ± 0.6 kcal/mol
- C=CC.COC(=N)N: energy change 3.8 ± 0.6 kcal/mol, activation energy 57.3 ± 0.6 kcal/mol


From CC1=C(N)[C@@H]1[C@H](C)O
- CC1C=C1N.CC=O: energy change 19.1 ± 0.6 kcal/mol, activation energy 34.9 ± 0.6 kcal/mol
- C=CC1C(C)=C1N.O: energy change 14.8 ± 0.6 kcal/mol, activation energy 69.2 ± 0.6 kcal/mol
- C/C=C1C(C)=C\1N.O: energy change 14.5 ± 0.6 kcal/mol, activation energy 84.4 ± 0.6 kcal/mol


From NC(/C=N/O)CO
- [NH3+]C(/[C-]=N/O)CO: energy change 60.8 ± 0.5 kcal/mol, activation energy 63.3 ± 0.5 kcal/mol
- N#CC(N)CO.O: energy change -31.2 ± 0.5 kcal/mol, activation energy 65.0 ± 0.5 kcal/mol
- C=C(N)/C=N/O.O: energy change 3.1 ± 0.5 kcal/mol, activation energy 69.4 ± 0.5 kcal/mol
- N/C(=C/NO)CO: energy change 11.8 ± 0.5 kcal/mol, activation energy 71.8 ± 0.5 kcal/mol
- NC(CO)CN=O: energy change 16.3 ± 0.5 kcal/mol, activation energy 79.9 ± 0.5 kcal/mol
- C=O.NC/C=N/O: energy change 22.1 ± 0.5 kcal/mol, activation energy 96.9 ± 0.5 kcal/mol


From C[C@@]1(Cl)CC[C@]1(CC=O)NO
- CC1=CCC1(CC=O)NO.Cl: energy change 22.2 ± 0.8 kcal/mol, activation energy 53.2 ± 0.8 kcal/mol
- C=C(C)Cl.C=C(CC=O)NO: energy change 21.4 ± 0.8 kcal/mol, activation energy 63.1 ± 2.1 kcal/mol
- C[C@@]1(Cl)CC[C@]1(/C=C\O)NO: energy change 4.1 ± 0.8 kcal/mol, activation energy 72.5 ± 0.8 kcal/mol
- CC(Cl)CC/C(CC=O)=N/O: energy change -16.4 ± 0.8 kcal/mol, activation energy 81.7 ± 0.8 kcal/mol


From CCNC(=C=O)C(C)CC
- CC[C@@H](C)[C@@]12NCC[C@@H]1O2: energy change -10.1 ± 0.7 kcal/mol, activation energy 50.7 ± 0.7 kcal/mol
- C=C.CCC(C)C(=N)C=O: energy change 8.8 ± 0.7 kcal/mol, activation energy 55.3 ± 0.7 kcal/mol
- CC=N.CCC(C)C#CO: energy change 37.9 ± 0.7 kcal/mol, activation energy 63.4 ± 0.7 kcal/mol
- C=CCC.CCNC#CO: energy change 54.5 ± 0.7 kcal/mol, activation energy 68.0 ± 0.7 kcal/mol


From N#COC1(O)CCC=N1
- N=C=O.O=C1CCC=N1: energy change -15.0 ± 0.6 kcal/mol, activation energy 15.2 ± 0.6 kcal/mol
- N=C=O.OC1=CCC=N1: energy change -3.5 ± 0.6 kcal/mol, activation energy 24.9 ± 0.7 kcal/mol


From C/C(=C/N)C(CC=S)ON
- C=CSC(N)/C(C)=C\ON: energy change 6.6 ± 0.7 kcal/mol, activation energy 27.8 ± 0.7 kcal/mol
- C=C1[C@@H](N)[C@H](S)C[C@H]1ON: energy change -9.5 ± 0.7 kcal/mol, activation energy 33.5 ± 0.7 kcal/mol
- CC(=C/N)/C=C/C=S.NO: energy change 6.4 ± 0.7 kcal/mol, activation energy 57.8 ± 0.7 kcal/mol


From C=C(N(C)OC)C1(C)C=NC1
- C/N=C(/C)C1(C)C=NC1.C=O: energy change -22.8 ± 0.8 kcal/mol, activation energy 34.3 ± 0.8 kcal/mol
- C=N/C=C(\C)C(=C)N(C)OC: energy change -9.8 ± 0.8 kcal/mol, activation energy 41.6 ± 0.8 kcal/mol
- CON(C)[C@@H]1C[C@H]2N=C[C@]21C: energy change 3.6 ± 0.8 kcal/mol, activation energy 74.8 ± 0.8 kcal/mol


From C=C(C=N)[C@@](N)(F)[C@@H](O)CC
- C=C(C=N)C(=N)C(O)CC.F: energy change 14.9 ± 0.8 kcal/mol, activation energy 42.0 ± 0.8 kcal/mol
- C=C(C=N)C(N)(F)/C=C/C.O: energy change 15.2 ± 0.8 kcal/mol, activation energy 80.8 ± 0.8 kcal/mol
- CC[C@@H]1OC/C(=C/N)[C@@]1(N)F: energy change -4.7 ± 0.8 kcal/mol, activation energy 83.1 ± 0.8 kcal/mol
- N=C[C@H]1CCC[C@H](O)[C@]1(N)F: energy change -19.6 ± 0.8 kcal/mol, activation energy 100.1 ± 0.8 kcal/mol